Computed reactions, easiest found (electronic energies, gas phase; products apart; from a machine-learned potential, ±2 kJ/mol)

reactant: C=C=C1CC[BH-]2[OH+]C2C1=C
product: C=C1CC2=C1CC[BH-]1[OH+]C12
barrier: 154 kJ/mol
reaction energy: -16 kJ/mol

reactant: C=C=C1CC[BH-]2[OH+]C2C1=C
product: C#CC1=C(C)C2[OH+][BH-]2CC1
barrier: 199 kJ/mol
reaction energy: -8 kJ/mol

reactant: C=C=C1CC[BH-]2[OH+]C2C1=C
product: C=C=C1CC[BH-]2C3[O+]2C13C
barrier: 216 kJ/mol
reaction energy: +23 kJ/mol


reactant: CC1C=CN1CO
product: C/C=C/C=N/CO
barrier: 123 kJ/mol
reaction energy: -81 kJ/mol

reactant: CC1C=CN1CO
product: C=O.CC1CC=N1
barrier: 178 kJ/mol
reaction energy: +47 kJ/mol

reactant: CC1C=CN1CO
product: C=O.CC1C=CN1
barrier: 184 kJ/mol
reaction energy: +84 kJ/mol

reactant: CC1C=CN1CO
product: CC1=[N+](CO)[CH-]C1
barrier: 236 kJ/mol
reaction energy: +135 kJ/mol